Isomers, calculated energies in kJ/mol (gas phase, no zero-point energy; best shapes found; ±2 kJ/mol)

isomer,energy
COC1(C)NCNCO1,0
CO/C(C)=N\CNCO,11
C=NCNC(C)(O)OC,42

---

isomer,energy
S=C1NCCO1,0
C/C=N\C(=O)S,20
OCCN=C=S,33
SC1=NCCO1,40
O=C(S)N1CC1,86

---

isomer,energy
C=C1CC[SiH2]C1=C,0
C=C1[SiH2]C(C)C1=C,78
C=CC(=C)C(=C)[SiH3],86
C=C([SiH3])C1=CCC1,107
C=CC1(C)[SiH2]C1=C,163

---

isomer,energy
C=C(OP(F)S)C(=O)C(C)C,0
CC(C)C(=O)C(=O)CP(F)S,14
CC(C)=C(O)C(=O)CP(F)S,34